Calculated reaction energies (gas phase, electronic energies; products apart; closed-shell steps only; ±0.6 kcal/mol)

reactant: N#C[C@:1]1([Cl:2])O[C@H](Br)[CH2:3]1
product: N#C[C:1]1=[CH:3]C(Br)O1.[ClH:2]
bonds: broken C1–Cl2, C3–H4; formed Cl2–H4
reaction energy: +22.7 kcal/mol

reactant: N#C[C@@:1]1(Cl)[CH2:2][C@@H:3](Br)[O:4]1
product: Br[CH:3]=[O:4].N#C[C:1](Cl)=[CH2:2]
bonds: broken C1–O4, C2–C3
reaction energy: +1.0 kcal/mol

reactant: N#C[C@]1(Cl)O[C@H:2]([Br:3])[CH2:1]1
product: N#CC1(Cl)O[CH:2]=[CH:1]1.[BrH:3]
bonds: broken C1–H4, C2–Br3; formed Br3–H4
reaction energy: +29.5 kcal/mol

reactant: N#C[C@@:1]1(Cl)[CH2:2][C@@H:3](Br)[O:4]1
product: Br[CH:3]=[CH2:2].N#C[C:1](Cl)=[O:4]
bonds: broken C1–C2, C3–O4
reaction energy: +7.5 kcal/mol


reactant: C[C@@:1]1(F)[C@@H:2]2[C@H:3](Cl)[C@:4]12C
product: C/[C:1](F)=[CH:2]/[C:4](C)=[CH:3]/Cl
bonds: broken C1–C4, C2–C3
reaction energy: -27.3 kcal/mol

reactant: C[C@@:1]1(F)[C@@H:2]2[C@H:3](Cl)[C@:4]12C
product: C/[C:1](F)=[C:4](C)\[CH:2]=[CH:3]/Cl
bonds: broken C1–C2, C3–C4
reaction energy: -24.1 kcal/mol

reactant: C[C@@:1]1([F:2])[C@@H:3]2[C@H](Cl)[C@:4]12C
product: C[C:1]1=[C:4](C)[C@@H](Cl)[C@H:3]1[F:2]
bonds: broken C1–F2, C3–C4; formed F2–C3
reaction energy: -20.4 kcal/mol


reactant: C[C:3](C(C1CC1)=[CH2:5])([CH:2]=[CH2:1])[Br:4]
product: C[C:3]1=C(C2CC2)[CH2:5][CH2:1][CH:2]1[Br:4]
bonds: broken C3–Br4; formed C1–C5, C2–Br4
reaction energy: -24.0 kcal/mol

reactant: C=[C:3]([C:2](C)(Br)C=[CH2:1])[CH:4]1CC1
product: C/[C:2](Br)=C/[CH3:1].C=[C:3]=[C:4]1CC1
bonds: broken C2–C3, C4–H5; formed C1–H5
reaction energy: +42.7 kcal/mol


reactant: C1N[C@:3]2([CH2:2][Br:1])N[C@H:4]12
product: C1N[C:3](=[CH2:2])N[CH:4]1[Br:1]
bonds: broken Br1–C2, C3–C4; formed Br1–C4
reaction energy: -38.0 kcal/mol

reactant: BrC[C@@:1]12[C@@H](C[NH:2]1)[NH:3]2
product: BrC[C:1]1=[N:3]C1C[NH2:2]
bonds: broken C1–N2, N3–H4; formed N2–H4
reaction energy: -3.5 kcal/mol

reactant: Br[CH2:1][C@:2]12NC[C@H]1[NH:3]2
product: Br/[CH:1]=[C:2]1/NCC1[NH2:3]
bonds: broken C1–H4, C2–N3; formed N3–H4
reaction energy: -12.3 kcal/mol

reactant: BrC[C@@:1]12[C@@H](C[NH:2]1)[NH:3]2
product: BrC[C:1]1=[N:2]CC1[NH2:3]
bonds: broken C1–N3, N2–H4; formed N3–H4
reaction energy: -16.6 kcal/mol

reactant: Br[CH2:1][C@@:2]12N[C@@H]1C[NH:3]2
product: Br/[CH:1]=[C:2]1\NC1C[NH2:3]
bonds: broken C1–H4, C2–N3; formed N3–H4
reaction energy: +1.0 kcal/mol

reactant: BrC[C@]12N[CH2:1][C@H:2]1[NH:3]2
product: BrCC1([NH2:3])N[CH:1]=[CH:2]1
bonds: broken C1–H4, C2–N3; formed N3–H4
reaction energy: -13.3 kcal/mol


reactant: CP[C@@H](C)[C@H](C)[O:3][NH:2][CH3:1]
product: CP[C@@H](C)[C@H](C)[OH:3].[CH2:1]=[NH:2]
bonds: broken C1–H4, N2–O3; formed O3–H4
reaction energy: -16.6 kcal/mol


reactant: CCSC(C)(C)C[CH:1]=C=[NH:2]
product: CCSC(C)(C)C[CH2:1]C#[N:2]
bonds: broken N2–H3; formed C1–H3
reaction energy: -26.5 kcal/mol

reactant: CC[S:1][C:2](C)(CC=C=N)[CH3:3]
product: CC[SH:1].C[C:2](CC=C=N)=[CH2:3]
bonds: broken S1–C2, C3–H4; formed S1–H4
reaction energy: +22.6 kcal/mol

reactant: CC(C)(CC=C=N)[S:3][CH2:2][CH3:1]
product: CC(C)(CC=C=N)[SH:3].[CH2:1]=[CH2:2]
bonds: broken C1–H4, C2–S3; formed S3–H4
reaction energy: +23.7 kcal/mol

reactant: CCSC(C)(C)C[CH:1]=C=[NH:2]
product: CCSC(C)(C)C[C:1]#C[NH2:2]
bonds: broken C1–H3; formed N2–H3
reaction energy: +11.2 kcal/mol

reactant: C[CH2:1][S:2][C:3](C)(C)[CH2:4]C=C=N
product: C[C:3](C)=[S:2].C[CH2:1][CH2:4]C=C=N
bonds: broken C1–S2, C3–C4; formed C1–C4
reaction energy: +17.8 kcal/mol